[R]CS(=O)(=O)Cl with ethanol (addition): computed barriers against R (gas phase, no zero-point energy; relative to separate molecules; lowest routes found; ±0.8 kcal/mol)

R = dimethylphosphino: CCO.CP(C)CS(=O)(=O)Cl → CCOS(=O)(O)(Cl)CP(C)C

| R | barrier (kcal/mol) | reaction energy (kcal/mol) |
|---|---|---|
| 4-aminophenyl | 41.6 | +32.5 |
| 2-oxopropyl | 40.9 | +31.6 |
| silyl | 39.8 | +29.3 |
| methoxymethyl | 41.6 | +33.2 |
| dimethylphosphino | 41.3 | +31.9 |
| cyanomethyl | 41.0 | +30.0 |
| hydroxymethyl | 41.8 | +33.0 |
| 2-furyl | 46.4 | +30.6 |
| bromo | 46.6 | +35.0 |